Isomers by computed energy, kcal/mol (electronic energies, gas phase; best shapes found; machine-learned potential, ±0.7 kcal/mol)

C=CC1(OC)NCCC1=N < C=CC(N=C)(OC)C(C)=N < C=CC(N=C)(OC)C(=C)N < C=C[C@]1(OC)N2CC[C@]21N
0.0, 15.9, 17.9, 30.5

NC1C=CNC(N)(N)C1 < N=C(N)CC(N)/C=C\N < N=CCC(N)CC(=N)N
0.0, 5.7, 5.9